Lowest calculated barriers found (gas phase, no zero-point energy; products apart; closed-shell steps only; from a machine-learned potential)

**C=C1N=CCCC1O**
→ CC1=NC=CCC1O: barrier 255 ± 2 kJ/mol; ΔE = -5 ± 2 kJ/mol
→ C=C1N[C@H]2CC[C@@H]1O2: barrier 269 ± 2 kJ/mol; ΔE = 8 ± 2 kJ/mol
→ C=C=NCCCC=O: barrier 300 ± 3 kJ/mol; ΔE = 89 ± 2 kJ/mol
→ C=C/N=C\CCC=O: barrier 375 ± 2 kJ/mol; ΔE = 67 ± 2 kJ/mol
→ C=C(C=O)/N=C\CC: barrier 381 ± 2 kJ/mol; ΔE = 46 ± 2 kJ/mol
→ CC1=N[C@H]2CC[C@@H]1O2: barrier 382 ± 2 kJ/mol; ΔE = -21 ± 2 kJ/mol


**NC1(N)CC=C=N1**
→ N#CCCC(=N)N: barrier 11 ± 9 kJ/mol; ΔE = -325 ± 9 kJ/mol


**C=C(CNC)CC([SiH3])S**
→ CNC[C@]1(C)C[C@H]([SiH3])S1: barrier 188 ± 9 kJ/mol; ΔE = -30 ± 3 kJ/mol
→ CNC[C@H]1CS[C@H]([SiH3])C1: barrier 249 ± 9 kJ/mol; ΔE = -79 ± 3 kJ/mol
→ C=C(CC[SiH2]S)CNC: barrier 273 ± 3 kJ/mol; ΔE = -109 ± 3 kJ/mol
→ C=C(C)CNC.[SiH3]C=S: barrier 327 ± 3 kJ/mol; ΔE = 103 ± 3 kJ/mol
→ C=C(CC=[SiH2])CNC.S: barrier 342 ± 3 kJ/mol; ΔE = 165 ± 3 kJ/mol


**O=NC1CONC1=O**
→ N=O.O=c1cco[nH]1: barrier 181 ± 2 kJ/mol; ΔE = 52 ± 2 kJ/mol
→ O=C=NOC/C=N\O: barrier 191 ± 2 kJ/mol; ΔE = 6 ± 2 kJ/mol
→ O=NC1CON=C1O: barrier 227 ± 2 kJ/mol; ΔE = 14 ± 2 kJ/mol
→ O=C1NOC/C1=N/O: barrier 234 ± 2 kJ/mol; ΔE = -63 ± 2 kJ/mol


**CC/C(N)=C(/S)CC**
→ CCC(=N)C(S)CC: barrier 147 ± 2 kJ/mol; ΔE = 2 ± 2 kJ/mol
→ CCC(=[NH2+])C([S-])CC: barrier 147 ± 2 kJ/mol; ΔE = 63 ± 2 kJ/mol
→ CCC(=N)C(=S)CC.[H][H]: barrier 259 ± 2 kJ/mol; ΔE = 126 ± 2 kJ/mol
→ CC=C=C(N)CC.S: barrier 337 ± 2 kJ/mol; ΔE = 153 ± 2 kJ/mol
→ CCC(S)C1(N)CC1: barrier 339 ± 9 kJ/mol; ΔE = 57 ± 2 kJ/mol


**C=C1C=C2SC12**
→ C=C1[C@H]2C(=S)[C@@H]12: barrier 19 ± 2 kJ/mol; ΔE = -129 ± 2 kJ/mol
→ C=C=CC1=CS1: barrier 131 ± 2 kJ/mol; ΔE = -81 ± 2 kJ/mol